Isomers, calculated energies in kJ/mol (electronic energies, gas phase; best shapes found; machine-learned potential, ±3 kJ/mol)

| isomer | energy |
|---|---|
| C/C=C(/C=C/CC)CS | 0 |
| C/C=C(\C=C/CC)CS | 7 |
| CC[C@@H]1C[C@@]2(CS2)[C@H]1C | 8 |
| CC[C@@H]1C=C(CS)[C@H]1C | 35 |
| CCC(C=C=CS)CC | 70 |

---

| isomer | energy |
|---|---|
| C/C=C/CC/C=N/O | 0 |
| C/C=C/CC/C=N\O | 1 |
| C/C=C\CC/C=N\O | 5 |
| C=CC(C)N(O)C=C | 69 |
| C=CN1O[C@@H](C)[C@H]1C | 85 |